Calculated reactions, lowest barriers found (electronic energies, gas phase; reactants and products apart; closed-shell steps only)

**C=C(F)C(N)(NC)N(C)C**

| product | barrier (eV) | reaction energy (eV) |
|---|---|---|
| C=C(F)C(=N)N(C)C.CN | 2.30 ± 0.03 | 0.35 ± 0.03 |
| C#CC(N)(NC)N(C)C.F | 3.20 ± 0.03 | 1.22 ± 0.03 |
| CN(C)[C@]1(N)N(C)[C@]1(C)F | 3.42 ± 0.03 | 0.22 ± 0.03 |

**CC/C=C(/CF)C(C)S**

| product | barrier (eV) | reaction energy (eV) |
|---|---|---|
| C/C=C\C(=C\C)CF.S | 2.33 ± 0.03 | 0.86 ± 0.03 |
| C.C/C=C\C(=C\S)CF | 3.48 ± 0.09 | 0.89 ± 0.03 |
| C.C=C/C(CF)=C(/C)S | 3.58 ± 0.03 | 0.73 ± 0.03 |

**CN/N=C(/C)C(C)=O**

| product | barrier (eV) | reaction energy (eV) |
|---|---|---|
| C/N=N/C(C)=C(/C)O | 0.41 ± 0.02 | 0.27 ± 0.02 |

**C=N/C(N)=C\N.CC1(F)NN1**

| product | barrier (eV) | reaction energy (eV) |
|---|---|---|
| C=N[C@H](N)[C@H](N)N1N[C@]1(C)F | 1.97 ± 0.03 | -0.68 ± 0.03 |
| CN(CC1(F)NN1)/C(N)=C\N | 2.53 ± 0.09 | -0.23 ± 0.03 |
| NC/C(N)=N/CCC1(F)NN1 | 3.02 ± 0.03 | -1.11 ± 0.03 |

**CC[SiH2]C(C)(O)OPC**

| product | barrier (eV) | reaction energy (eV) |
|---|---|---|
| CC[Si@H](OPC)[C@H](C)O | 1.57 ± 0.03 | -1.61 ± 0.03 |
| CC[SiH2]C(C)=O.CPO | 1.80 ± 0.03 | 0.35 ± 0.03 |
| CC[Si@H](O)[C@H](C)OPC | 1.87 ± 0.03 | -1.63 ± 0.03 |
| CC/[SiH]=C(\C)OPC.O | 3.11 ± 0.03 | 1.60 ± 0.03 |
| CC/[SiH]=C(/C)OPC.O | 3.21 ± 0.03 | 1.60 ± 0.03 |
| C.CC[SiH2]C(=O)OPC | 3.40 ± 0.03 | -0.20 ± 0.03 |

**C#C[C@H]1ONP[C@@]1(C)C=S**

| product | barrier (eV) | reaction energy (eV) |
|---|---|---|
| C/C1=C\SC=C=CONP1 | 1.33 ± 0.03 | 0.28 ± 0.03 |
| C=C=CC(C)(C=S)PN=O | 2.09 ± 0.03 | 0.72 ± 0.09 |
| C#CC(=O)C(C)(C=S)PN | 2.47 ± 0.09 | -1.74 ± 0.03 |
| C=C=CONPC(C)=C=S | 2.59 ± 0.03 | 0.66 ± 0.03 |